Computed reactions and their energies (gas phase, electronic energies; products apart; ±0.6 kcal/mol)

Reactions of OC[C@H]1OC[C@@](O)(F)O1
* F.O=C1COC(CO)O1, ΔE 1.6 kcal/mol
* O=C(F)COC(O)CO, ΔE -0.9 kcal/mol
* F.OCC1OC=C(O)O1, ΔE 30.8 kcal/mol
* O/C=C/OCC(O)(O)F, ΔE 13.7 kcal/mol
* O/C=C/OC(O)(F)CO, ΔE 15.8 kcal/mol
* C=C1OCC(O)(F)O1.O, ΔE 9.5 kcal/mol